Calculated barriers (gas phase, electronic energies; ±2 kJ/mol)

COC(=O)CC(N)=S
- COC(=O)CC(=N)S: barrier 168 kJ/mol  ([1,3] hydrogen shift)
- COC(=O)/C=C(\N)S: barrier 205 kJ/mol  ([1,3] hydrogen shift)
- COC1(O)CC(=N)S1: barrier 213 kJ/mol
- COC1(O)CC(=S)N1: barrier 226 kJ/mol
- COC(=O)/C=C(/N)S: barrier 238 kJ/mol  ([1,3] hydrogen shift)
- CO/C(O)=C/C(N)=S: barrier 278 kJ/mol  ([1,3] hydrogen shift)